Calculated start, saddle point and product (gas phase, no zero-point energy; ±1.8 kJ/mol)

CS/C(S)=C/Cl → C[SH+]/C([S-])=C/Cl ([1,3] hydrogen shift)

11
reactant, positions in Å
C 0.7 -1.6 -0.6
S -0.1 -0.2 -1.3
C -0.3 0.8 0.1
S 1.1 1.4 1.0
C -1.5 1.1 0.5
Cl -1.9 2.2 1.8
H -0.0 -2.1 0.1
H 1.6 -1.4 -0.1
H 0.9 -2.3 -1.4
H 2.0 1.2 -0.0
H -2.4 0.7 -0.0

11
transition state, 162 kJ/mol above the reactant
C 0.7 -1.6 -0.5
S 0.2 0.0 -1.2
C -0.2 1.0 0.2
S 1.3 1.6 0.8
C -1.5 1.1 0.6
Cl -1.9 2.0 2.0
H -0.2 -2.1 -0.2
H 1.3 -1.3 0.4
H 1.2 -2.1 -1.2
H 1.4 0.7 -0.9
H -2.3 0.7 0.0

11
product, 135 kJ/mol relative to the reactant
C 0.9 -1.5 -0.4
S -0.0 -0.2 -1.0
C -0.2 0.9 0.5
S 1.1 1.1 1.4
C -1.5 1.3 0.5
Cl -2.2 2.3 1.7
H 0.2 -2.2 0.0
H 1.6 -1.1 0.3
H 1.5 -2.0 -1.2
H 1.0 0.5 -1.5
H -2.3 1.0 -0.3

Bond lengths, start to saddle to product (Å; atoms in order): S4–H10 1.34, 1.98, 3.03; S2–H10 2.78, 1.46, 1.34